Computed reactant, transition state and product (gas phase, electronic energies; ±0.6 kcal/mol)

CCONP(C)SC → CCOP(C)NSC

20
reactant, positions in Å
C 1.906 2.587 -1.477
C 0.687 1.699 -1.458
O 1.051 0.506 -0.773
N -0.122 -0.331 -0.676
P -0.161 -0.853 1.003
C -1.048 0.606 1.655
S -1.783 -2.169 0.813
C -0.952 -3.747 1.151
H 1.687 3.505 -2.022
H 2.740 2.087 -1.965
H 2.206 2.850 -0.464
H 0.358 1.449 -2.469
H -0.149 2.175 -0.939
H 0.082 -1.141 -1.260
H -0.392 1.469 1.544
H -1.976 0.783 1.113
H -1.254 0.456 2.713
H -0.517 -3.747 2.145
H -0.188 -3.954 0.409
H -1.723 -4.513 1.091

20
transition state, 36.2 kcal/mol above the reactant
C 1.849 2.466 -0.953
C 0.706 1.549 -1.339
O 0.964 0.255 -0.823
N -0.655 -0.803 -0.803
P 0.029 -0.633 0.722
C -0.850 0.845 1.341
S -1.815 -1.989 0.876
C -0.942 -3.574 0.961
H 1.687 3.463 -1.365
H 2.790 2.080 -1.340
H 1.932 2.548 0.129
H 0.625 1.473 -2.425
H -0.245 1.932 -0.962
H -0.253 -1.628 -1.255
H -0.172 1.698 1.342
H -1.725 1.070 0.730
H -1.165 0.647 2.364
H -0.599 -3.749 1.978
H -0.082 -3.572 0.295
H -1.625 -4.364 0.661

20
product, -37.2 kcal/mol relative to the reactant
C 0.818 2.772 -0.624
C 0.562 1.438 -1.285
O 1.633 0.527 -0.998
N 0.240 -1.747 -0.623
P 1.510 -0.777 -0.033
C 0.665 -0.094 1.435
S -1.431 -1.464 -0.663
C -2.000 -2.471 0.714
H 0.056 3.492 -0.920
H 1.793 3.155 -0.921
H 0.802 2.679 0.460
H 0.535 1.546 -2.369
H -0.392 1.015 -0.968
H 0.534 -2.463 -1.269
H 1.303 0.674 1.870
H -0.316 0.327 1.215
H 0.549 -0.895 2.164
H -1.577 -2.121 1.652
H -1.749 -3.516 0.554
H -3.084 -2.361 0.744

Changing bonds at start, saddle and product (Å; atoms numbered as listed): O3–N4 1.44, 1.93, 2.69; P5–S7 2.10, 2.29, 3.09; O3–P5 2.54, 2.01, 1.63; N4–S7 2.89, 2.36, 1.70